Easiest reactions found, calculated (gas phase, no zero-point energy; relative to separate molecules)

Reactant: C=CC=C.FCc1ccco1
Product: FCC1=C[C@@H]2CC=CC[C@@H]2O1
Barrier: 30 ± 1 kcal/mol
Reaction energy: -25 ± 1 kcal/mol

Reactant: C=CC=C.FCc1ccco1
Product: C/C=C\Cc1ccoc1CF
Barrier: 44 ± 2 kcal/mol
Reaction energy: -23 ± 1 kcal/mol

Reactant: C=CC=C.FCc1ccco1
Product: C=C[C@@H](C)[C@H]1C=CO/C1=C\F
Barrier: 44 ± 1 kcal/mol
Reaction energy: -3 ± 1 kcal/mol

Reactant: C=CC=C.FCc1ccco1
Product: C=CCCC1C=CO/C1=C/F
Barrier: 48 ± 1 kcal/mol
Reaction energy: -2 ± 1 kcal/mol

Reactant: C=CC=C.FCc1ccco1
Product: C=C=CCC1C=C(CF)OC1
Barrier: 57 ± 1 kcal/mol
Reaction energy: 7 ± 1 kcal/mol

Reactant: C=C/C=C\OC.NCCF
Product: CO/C=C\C(C)NCCF
Barrier: 54 ± 1 kcal/mol
Reaction energy: -14 ± 1 kcal/mol